Calculated barriers (gas phase, electronic energies; relative to the pair in contact; ±0.6 kcal/mol)

{
  "reactant": "C=CC1CS1.C=[N+]([O-])[O-]",
  "reactions_kcal_mol": [
    {
      "product": "C=CC([S-])CC[N+](=O)[O-]",
      "barrier": 13.3
    },
    {
      "product": "C=CC(C[S-])C[N+](=O)[O-]",
      "barrier": 13.8
    },
    {
      "product": "C=[N+]([O-])OC/C=C/C[S-]",
      "barrier": 24.2
    },
    {
      "product": "C=CC=C.O=[N+]([O-])C[S-]",
      "barrier": 25.6
    }
  ]
}

{
  "reactant": "C=[N+]([O-])[O-].COC1=CCC1",
  "reactions_kcal_mol": [
    {
      "product": "CC[N+](=O)[O-].[O-]C1=CCC1",
      "barrier": 26.3,
      "type": "substitution at carbon"
    }
  ]
}